Easiest reactions found, calculated (electronic energies, gas phase; reactants and products apart; closed-shell steps only; machine-learned potential)

N=C1OCCC(O)C1=N
1. N=C=C(N)OCCC=O; reaction energy 1.74 ± 0.03 eV, barrier 2.54 ± 0.03 eV
2. N=C1O[C@@H]2C[C@H](O)[C-]1[NH2+]2; reaction energy 2.35 ± 0.03 eV, barrier 3.15 ± 0.03 eV
3. N=C1O[C@@H]2C[C@@H](O)[C-]1[NH2+]2; reaction energy 2.02 ± 0.03 eV, barrier 3.16 ± 0.09 eV
4. C=CC(O)C(=N)C(N)=O; reaction energy -0.30 ± 0.03 eV, barrier 3.29 ± 0.03 eV
5. N=C1C=CCOC1=N.O; reaction energy 0.46 ± 0.03 eV, barrier 3.39 ± 0.03 eV
6. CCOC(=N)C(=N)C=O; reaction energy 0.31 ± 0.03 eV, barrier 4.10 ± 0.03 eV

CC(O)(O)C(=O)ON=O
1. CC(O)(ON=O)C(=O)O; reaction energy -0.31 ± 0.03 eV, barrier 1.49 ± 0.03 eV
2. CC(=O)C(=O)ON=O.O; reaction energy 0.52 ± 0.03 eV, barrier 1.93 ± 0.03 eV
3. O=NCC(O)(O)C(=O)O; reaction energy -0.47 ± 0.03 eV, barrier 2.49 ± 0.03 eV
4. C.O=NOC(=O)C(=O)O; reaction energy 0.25 ± 0.03 eV, barrier 3.81 ± 0.03 eV

B[SiH2]CCC.N#COC(N)=O
1. CCC[SiH2]C(=O)[NH2+][BH2-]OC#N; reaction energy -2.38 ± 0.03 eV, barrier 0.77 ± 0.03 eV

CC[C@@]1(C)[C@H](C)[C@]1([SiH3])CC
1. C=C(CC)C([SiH3])(CC)CC; reaction energy -0.10 ± 0.03 eV, barrier 3.43 ± 0.09 eV

F[C@@H](CS)[C@@H]1CN1
1. [CH2-]/[NH+]=C\C(F)CS; reaction energy 0.84 ± 0.02 eV, barrier 2.05 ± 0.02 eV
2. NC/C=C(/F)CS; reaction energy -0.40 ± 0.02 eV, barrier 2.94 ± 0.02 eV
3. F.SC/C=C1\CN1; reaction energy 0.98 ± 0.02 eV, barrier 3.16 ± 0.02 eV
4. C=C(F)C1CN1.S; reaction energy 0.83 ± 0.02 eV, barrier 3.41 ± 0.09 eV
5. FC1CNCSC1; reaction energy -0.89 ± 0.02 eV, barrier 3.56 ± 0.09 eV

C/C(Cl)=C(\Br)C(=S)Cl
1. CC1(Cl)SC(Cl)=C1Br; reaction energy 0.03 ± 0.02 eV, barrier 1.36 ± 0.09 eV
2. CC(Cl)(Cl)C(Br)=C=S; reaction energy 0.30 ± 0.02 eV, barrier 2.06 ± 0.02 eV
3. C=C(Cl)/C(Br)=C(\S)Cl; reaction energy 0.25 ± 0.02 eV, barrier 2.11 ± 0.03 eV
4. C[C@@]1(Cl)C(=S)[C@@]1(Cl)Br; reaction energy 1.09 ± 0.02 eV, barrier 2.51 ± 0.09 eV
5. C=C=C(Br)C(=S)Cl.Cl; reaction energy 1.24 ± 0.02 eV, barrier 3.30 ± 0.03 eV

CON1SCCC1(N)NN
1. CONSCC/C(N)=N/N; reaction energy -0.01 ± 0.03 eV, barrier 1.47 ± 0.03 eV
2. CONSCC/C(N)=N\N; reaction energy 0.19 ± 0.03 eV, barrier 2.05 ± 0.03 eV
3. CON1SCCC1([NH3+])[N-]N; reaction energy 2.28 ± 0.03 eV, barrier 2.61 ± 0.03 eV
4. CON1SCCC1=N.NN; reaction energy 0.99 ± 0.03 eV, barrier 2.69 ± 0.03 eV

C=C(/C=C/N)NC=O
1. NC1C=C(NC=O)C1; reaction energy 0.51 ± 0.02 eV, barrier 1.59 ± 0.02 eV
2. C=C(/C=C/N)/N=C/O; reaction energy 0.41 ± 0.02 eV, barrier 1.96 ± 0.03 eV
3. CC(=N)/C=C/N.[C-]#[O+]; reaction energy 0.27 ± 0.02 eV, barrier 2.25 ± 0.02 eV
4. CC(/C=C/N)=N/C=O; reaction energy 0.07 ± 0.02 eV, barrier 2.75 ± 0.02 eV
5. C=C1CC(N)OC=N1; reaction energy -0.04 ± 0.02 eV, barrier 2.94 ± 0.02 eV
6. C#C/C=C/N.N=CO; reaction energy 1.94 ± 0.02 eV, barrier 3.22 ± 0.02 eV
7. C=C1N=COC1CN; reaction energy 0.25 ± 0.02 eV, barrier 3.66 ± 0.02 eV
8. N[C@@H]1C=C2CO[C@H]1N2; reaction energy 2.93 ± 0.02 eV, barrier 3.68 ± 0.02 eV

CC(=C=C=C=N)C(=N)CBO
1. CC1C#CC(=N)B(O)CC1=N; reaction energy -0.69 ± 0.03 eV, barrier 2.32 ± 0.03 eV
2. C/C(C=C=C=N)=C1/CB(O)N1; reaction energy -1.20 ± 0.03 eV, barrier 2.96 ± 0.03 eV

CC(=O)[Si](C)(CBr)CC#N
1. CC(=O)[Si](C)(Br)CCC#N; reaction energy -1.17 ± 0.03 eV, barrier 2.40 ± 0.03 eV
2. C=C(O)[Si](C)(CBr)CC#N; reaction energy 0.25 ± 0.03 eV, barrier 2.89 ± 0.03 eV
3. C=C1OC(=N)C[Si]1(C)CBr; reaction energy 0.40 ± 0.03 eV, barrier 2.89 ± 0.03 eV
4. CC(=O)[Si](C)(C=C=N)CBr; reaction energy 0.90 ± 0.03 eV, barrier 3.79 ± 0.03 eV
5. C[Si](C)(CBr)CC#N.[C-]#[O+]; reaction energy -0.23 ± 0.03 eV, barrier 3.82 ± 0.03 eV

C=C(CS)NN.CCC[C-]1[S+]2OC12Cl
1. CCC[C@@]1(C/C(=C/S)NN)SO[C@H]1Cl; reaction energy -1.08 ± 0.04 eV, barrier 1.57 ± 0.04 eV

COC(=C=O)CC(O)SC
1. CO[C@@H]1C[C@H](SC)OC1=O; reaction energy -1.60 ± 0.03 eV, barrier 1.83 ± 0.03 eV
2. CO[C@@]1(C=O)C[C@@]1(O)SC; reaction energy -0.01 ± 0.03 eV, barrier 1.83 ± 0.03 eV
3. COC1=C(O)OC(SC)C1; reaction energy -0.50 ± 0.03 eV, barrier 1.91 ± 0.03 eV
4. COC(=C=O)CC=O.CS; reaction energy 0.75 ± 0.03 eV, barrier 2.26 ± 0.03 eV
5. CO.CSC(O)C=C=C=O; reaction energy 0.97 ± 0.03 eV, barrier 3.19 ± 0.03 eV
6. CO.COC(=C=O)CC=S; reaction energy 1.26 ± 0.03 eV, barrier 3.49 ± 0.03 eV
7. COC(C)=C=O.CSC=O; reaction energy 0.36 ± 0.03 eV, barrier 3.87 ± 0.03 eV